Computed reactions, easiest found (electronic energies, gas phase; relative to the pair in contact; products in contact; closed-shell steps only)

{
  "reactant": "C=C/C=C/NC(C)=O.[Br-]",
  "reactions_kcal_mol": [
    {
      "product": "C=C/C=C/Br.CC(=N)[O-]",
      "reaction_energy": 59.3,
      "barrier": 78.5,
      "error": 0.7,
      "type": "substitution at carbon"
    }
  ]
}

---

{
  "reactant": "C=CC.O=N[O-]",
  "reactions_kcal_mol": [
    {
      "product": "C=CCN([O-])O",
      "reaction_energy": 29.8,
      "barrier": 42.1,
      "error": 0.4,
      "type": "addition"
    }
  ]
}

---

{
  "reactant": "C/C=C/P(C)C.[O-]O",
  "reactions_kcal_mol": [
    {
      "product": "CC([CH-]P(C)C)OO",
      "reaction_energy": -10.1,
      "barrier": 2.6,
      "error": 0.6,
      "type": "addition"
    }
  ]
}

---

{
  "reactant": "C=C(C)C(F)F.C[O-]",
  "reactions_kcal_mol": [
    {
      "product": "C=C(C)[C-](F)F.CO",
      "reaction_energy": 7.8,
      "barrier": 8.8,
      "error": 0.6,
      "type": "hydrogen transfer between molecules"
    },
    {
      "product": "C=C([CH2-])C(F)F.CO",
      "reaction_energy": 5.3,
      "barrier": 11.7,
      "error": 0.6,
      "type": "hydrogen transfer between molecules"
    },
    {
      "product": "[CH2-]C(C)(OC)C(F)F",
      "reaction_energy": 17.0,
      "barrier": 20.1,
      "error": 0.6,
      "type": "addition"
    }
  ]
}

---

{
  "reactant": "C=C/C=C/N(C)C.C[O-]",
  "reactions_kcal_mol": [
    {
      "product": "C=C/C=[C-]/N(C)C.CO",
      "reaction_energy": 8.5,
      "barrier": 9.5,
      "error": 0.7,
      "type": "hydrogen transfer between molecules"
    },
    {
      "product": "C=C/[C-]=C/N(C)C.CO",
      "reaction_energy": 13.6,
      "barrier": 14.8,
      "error": 0.6,
      "type": "hydrogen transfer between molecules"
    },
    {
      "product": "C=C/C=C/N([CH2-])C.CO",
      "reaction_energy": 14.1,
      "barrier": 18.5,
      "error": 0.6,
      "type": "hydrogen transfer between molecules"
    },
    {
      "product": "C=[C-]/C=C/N(C)C.CO",
      "reaction_energy": 20.2,
      "barrier": 21.0,
      "error": 0.7,
      "type": "hydrogen transfer between molecules"
    },
    {
      "product": "C=C/C=C/[N-]C.COC",
      "reaction_energy": -1.4,
      "barrier": 69.6,
      "error": 0.6,
      "type": "substitution at carbon"
    }
  ]
}

---

{
  "reactant": "C#CC/C=C\\C.C=[OH+]",
  "reactions_kcal_mol": [
    {
      "product": "C#CCC(C=C)C[OH2+]",
      "reaction_energy": -10.4,
      "barrier": 6.6,
      "error": 0.3,
      "type": "addition"
    }
  ]
}